Lowest calculated barriers found (electronic energies, gas phase; products apart; closed-shell steps only; from a machine-learned potential)

From C=C(C)ON(C)CC

| product | reaction energy (kJ/mol) | barrier (kJ/mol) | kind |
|---|---|---|---|
| C/C=N/C.CC(C)=O | -132 ± 2 | 125 ± 3 | loss of acetone |
| C=NCC.CC(C)=O | -116 ± 2 | 126 ± 3 | loss of acetone |
| C/C=N\C.CC(C)=O | -117 ± 2 | 131 ± 2 | loss of acetone |

From C[C@H]1C=C(S)[C@H]1/C=C\C=S

| product | reaction energy (kJ/mol) | barrier (kJ/mol) | kind |
|---|---|---|---|
| CC(C=C=S)/C=C/CC=S | 1 ± 3 | 136 ± 3 |  |
| CC(C=C=S)C/C=C\C=S | -21 ± 3 | 273 ± 3 |  |

From CON(C(Cl)Cl)C(C)(O)O

| product | reaction energy (kJ/mol) | barrier (kJ/mol) | kind |
|---|---|---|---|
| CON(C(C)=O)C(Cl)Cl.O | 12 ± 3 | 201 ± 3 | loss of water |
| CC(O)(O)N=C(Cl)Cl.CO | -79 ± 3 | 261 ± 3 | loss of methanol |
| CC(O)(O)N(CO)C(Cl)Cl | -175 ± 3 | 358 ± 9 |  |